Computed reactant, transition state and product (electronic energies, gas phase; machine-learned potential, ±2 kJ/mol)

CC1=NN(C)CCO1 → C/N=N/C(C)=O.C=C (retro-[4+2] cycloaddition)

Start (Å)
C 1.5 -2.1 -0.8
C 0.5 -1.1 -0.4
N 0.7 -0.4 0.6
N -0.3 0.5 1.0
C 0.3 1.6 1.8
C -0.9 1.1 -0.2
C -1.5 -0.0 -1.0
O -0.5 -1.0 -1.3
H 2.3 -2.1 -0.2
H 1.8 -2.0 -1.9
H 1.0 -3.1 -0.8
H 1.1 2.1 1.3
H 0.7 1.1 2.7
H -0.5 2.2 2.1
H -1.7 1.8 0.1
H -0.2 1.7 -0.8
H -2.0 0.3 -1.9
H -2.3 -0.5 -0.4

Saddle point (Å), 242 kJ/mol above the start
C 1.4 -2.2 -0.8
C 0.3 -1.3 -0.2
N 0.8 -0.3 0.6
N -0.1 0.4 1.1
C 0.5 1.5 1.8
C -1.2 1.3 -0.3
C -1.6 0.3 -1.2
O -0.9 -1.5 -0.5
H 2.3 -2.2 -0.3
H 1.6 -1.8 -1.8
H 1.0 -3.2 -0.9
H 1.3 2.0 1.2
H 0.9 1.2 2.7
H -0.3 2.3 2.0
H -2.0 1.6 0.4
H -0.4 2.0 -0.6
H -1.1 0.2 -2.1
H -2.6 -0.1 -1.2

Product (Å), +116 kJ/mol from the start
C 1.1 -3.1 -0.2
C 0.3 -1.9 -0.6
N 0.9 -0.6 -0.4
N 0.8 -0.3 0.8
C 1.3 1.0 1.2
C -2.1 2.7 -0.3
C -1.8 1.5 -0.7
O -0.8 -1.9 -1.2
H 1.1 -3.0 0.9
H 2.1 -3.0 -0.6
H 0.6 -4.0 -0.6
H 1.8 1.5 0.3
H 2.0 0.9 2.0
H 0.5 1.7 1.5
H -2.9 2.9 0.4
H -1.6 3.6 -0.7
H -1.0 1.3 -1.5
H -2.3 0.6 -0.4

Bond lengths, start to saddle to product (Å; atoms in order): N4–C6 1.45, 1.97, 4.33; C7–O8 1.43, 2.10, 3.57